Calculated reactions, lowest barriers found (gas phase, electronic energies; reactants and products apart; closed-shell steps only; machine-learned potential)

product, reaction energy, barrier (kcal/mol)

C/C(Cl)=N\C12CN1C2
C=C(Cl)N=C1CNC1	-14 ± 1	39 ± 1
CC(Cl)/N=C1\C=NC1	-19 ± 1	57 ± 1

---

COC1CC(=O)N(C)C1
CN1C=CCC1=O.CO	16 ± 1	73 ± 1
COC1C=C(O)N(C)C1	27 ± 1	76 ± 1
C/N=C/C(CC=O)OC	33 ± 1	95 ± 1
CN1CC=CC1=O.CO	15 ± 1	101 ± 1
C=C(C/C(O)=N/C)OC	25 ± 1	104 ± 2

---

C#CC(=O)C(C)=N
C#CC1(O)CC1=N	37 ± 1	64 ± 2
C=C1N=C(C)C1=O	-9 ± 1	83 ± 1
N=C1CCC1=C=O	-9 ± 1	86 ± 1

---

COC1(C)CN1
[CH2-]/[NH+]=C(\C)OC	25 ± 1	46 ± 1
COC(C)C=N	-13 ± 1	58 ± 2
CC1=NC1.CO	23 ± 1	62 ± 1
C/N=C(\C)OC	-21 ± 1	63 ± 1
COC1(C)[CH-][NH2+]1	49 ± 1	74 ± 1
CC1=CN1.CO	57 ± 1	85 ± 1

---

CN1C(=S)C2=C1CN2
C/N=C1\CNC1=C=S	-43 ± 1	15 ± 1
CN1[C]C2(CN2)C1=S	-13 ± 1	22 ± 1
C=C1C(=N)C(=S)N1C	-73 ± 1	33 ± 1

---

C=C=C(S)C=C.CNC(C)(C)P
C=CC1=[C-][SH+]1.CNC(C)(C)PC	38 ± 1	73 ± 1